Isomers, calculated energies in kJ/mol (gas phase, electronic energies; best shapes found; ±2 kJ/mol)

CC1C=CC=C1N  0
CC1=CC=CC1N  21
CC1(N)C=CC=C1  26
N[C@@]12CC=C[C@@H]1C2  58
C[C@@]12C=CC[C@@H]1N2  67
CC1([NH3+])[C-]=CC=C1  316

CC1=CC(=N)S1  0
CC(=S)C#CN  73
CC1=C=C(N)S1  218

C#CC(=O)C(=C)Cl  0
C#CC(=O)/C=C\Cl  10
C=C(Cl)C1=CC1=O  23
C=C1C(=O)/C1=C/Cl  82
C#CC1=C(Cl)CO1  107

C/C=C/C=C\CNC(=O)F  0
C=C[C@@H]1C=CCN[C@@]1(O)F  49
C=CC(/C=C\CN)C(=O)F  78